Calculated start, saddle point and product (gas phase, electronic energies; from a machine-learned potential, ±0.6 kcal/mol)

CC1(C)CCCC1(C)N → C=C1CCCC1(C)C.N (loss of ammonia)

Start (Å)
C -1.59 0.41 1.27
C -0.25 0.45 0.56
C 0.84 0.78 1.59
C -0.21 1.50 -0.56
C 0.92 1.05 -1.52
C 1.23 -0.41 -1.15
C 0.10 -0.87 -0.21
C -1.08 -1.38 -1.02
N 0.56 -1.99 0.60
H -1.63 -0.42 1.98
H -1.75 1.33 1.83
H -2.42 0.30 0.57
H 0.85 0.06 2.40
H 1.83 0.81 1.14
H 0.64 1.76 2.02
H -1.17 1.51 -1.09
H -0.05 2.50 -0.17
H 1.80 1.67 -1.40
H 0.61 1.15 -2.56
H 2.18 -0.49 -0.63
H 1.29 -1.07 -2.02
H -0.76 -2.22 -1.63
H -1.48 -0.61 -1.68
H -1.89 -1.72 -0.37
H -0.18 -2.31 1.22
H 1.34 -1.72 1.18

Saddle point (Å), 73.0 kcal/mol above the start
C -1.66 0.34 1.27
C -0.31 0.44 0.56
C 0.78 0.68 1.62
C -0.28 1.58 -0.47
C 0.88 1.23 -1.42
C 1.20 -0.26 -1.19
C 0.01 -0.75 -0.36
C -1.05 -1.39 -1.21
N 0.44 -2.02 0.45
H -1.69 -0.51 1.96
H -1.84 1.24 1.86
H -2.47 0.23 0.55
H 0.82 -0.14 2.34
H 1.76 0.79 1.17
H 0.56 1.59 2.18
H -1.22 1.58 -1.02
H -0.17 2.55 0.00
H 1.76 1.85 -1.22
H 0.60 1.42 -2.46
H 2.14 -0.37 -0.65
H 1.28 -0.83 -2.11
H -0.12 -2.58 -0.36
H -0.99 -1.10 -2.26
H -2.06 -1.27 -0.84
H -0.07 -2.09 1.33
H 1.44 -2.15 0.62

Product (Å), 11.5 kcal/mol from the start
C -2.33 0.77 0.44
C -0.82 0.59 0.29
C -0.19 0.34 1.66
C -0.16 1.81 -0.38
C 1.08 1.24 -1.08
C 0.56 -0.07 -1.67
C -0.46 -0.55 -0.66
C -0.96 -1.79 -0.60
N 2.51 -1.75 0.76
H -2.78 -0.10 0.92
H -2.54 1.64 1.07
H -2.81 0.92 -0.52
H -0.59 -0.58 2.10
H 0.89 0.24 1.59
H -0.42 1.17 2.33
H -0.84 2.23 -1.13
H 0.07 2.59 0.34
H 1.86 1.03 -0.36
H 1.48 1.91 -1.83
H 1.34 -0.81 -1.85
H 0.05 0.12 -2.62
H 1.57 -1.98 0.46
H -0.65 -2.56 -1.29
H -1.70 -2.07 0.14
H 2.50 -1.76 1.77
H 3.11 -2.51 0.46

Bond lengths, start to saddle to product (Å; atoms in order): C7–N9 1.46, 1.56, 3.51; C8–H22 1.09, 1.74, 2.75; N9–H22 2.60, 1.13, 1.01